Computed reactions and their energies (electronic energies, gas phase; products apart; closed-shell steps only; machine-learned potential, ±2 kJ/mol)

Reactions of CCC=C=CBr
* C#CC(Br)CC, ΔE = 2 kJ/mol
* Br/C=C/C1CC1, ΔE = -22 kJ/mol
* Br/C=C\C1CC1, ΔE = -25 kJ/mol
* C#CCBr.C=C, ΔE = 121 kJ/mol
* CCC1C=C1Br, ΔE = 87 kJ/mol
* C/C=C/C=C\Br, ΔE = -71 kJ/mol

* * *

Reactions of CC(C)C(C=N)CO
* C=O.CC(C)/C=C/N, ΔE = 96 kJ/mol
* CC(C)/C(=C/N)CO, ΔE = 10 kJ/mol
* CC(C)[C@H]1CO[C@@H]1N, ΔE = 34 kJ/mol
* C=CC.N/C=C\CO, ΔE = 112 kJ/mol
* C=C(C=N)C(C)C.O, ΔE = 37 kJ/mol
* C=O.CC(C)CC=N, ΔE = 87 kJ/mol
* C#N.CC(C)CCO, ΔE = 47 kJ/mol
* CC(C)C(O)CC=N, ΔE = -15 kJ/mol

* * *

Reactions of C=C1C(=N)CCC1(C)N
* C=C=C(N)CCC(C)=N, ΔE = 115 kJ/mol
* C[C@@]1(N)CCC2=N[C@@]21C, ΔE = 173 kJ/mol
* C=C(C(C)=N)C(=N)CC, ΔE = 46 kJ/mol